[1,2] hydrogen shift, calculated (gas phase, electronic energies; closed-shell steps only)

reaction energy in kcal/mol
CCCC(=S)C1=CCO1>>CCC/C([S-])=C1/CC=[O+]1  +30.1 ± 2.1
CCN1C=CCC1=N>>CC[N+]1=CCC=C1[NH-]  +35.8 ± 0.6
CCCC(=S)C1=CCO1>>CCC/C([S-])=C1\CC=[O+]1  +33.4 ± 2.1
ClC1C=CN1>>ClC1=[NH+][CH-]C1  +29.5 ± 0.3
CC(C)N(O)C(=O)O>>CC(C)[NH+]([O-])C(=O)O  +30.3 ± 0.6
OC#C/N=C/Br>>[O-]C=C=[N+]=CBr  -4.4 ± 0.4
COC#CNO>>CO[C]/C=N\O  +3.8 ± 0.4
CCC1=CSC(C)C1>>CC[C@@H]1[C]S[C@H](C)C1  +43.0 ± 0.6
CC/N=C\C1=CCC[SiH2]1>>C/C=[NH+]/[CH-]C1=CCC[SiH2]1  +25.7 ± 0.7
C/C([O-])=C\C=O>>CC(=O)/C=[C-]/O  +42.3 ± 0.3
Br[C@@H]1OC[C@H]2N=C[C@@H]1O2>>Br[C@@H]1OC[C@H]2N[C][C@@H]1O2  +32.7 ± 0.6
CSNN1CCSC1=O>>[CH2-][SH+]NN1CCSC1=O  +48.4 ± 0.7